Calculated reactions, lowest barriers found (gas phase, no zero-point energy; reactants and products apart; closed-shell steps only)

reaction, barrier, reaction energy (kJ/mol)
CC1(CF)CCCO1>>CC1(F)CCCOC1,283 ± 2,-19 ± 2
CC1(CF)CCCO1>>C=C(CF)CCCO,284 ± 2,63 ± 2
CC1(CF)CCCO1>>C/C(=C\F)CCCO,298 ± 2,51 ± 2
CC1(CF)CCCO1>>C=CCC(C)(O)CF,355 ± 2,37 ± 2
CC1(CF)CCCO1>>C/C(=C/CCO)CF,357 ± 2,52 ± 2
CC1(CF)CCCO1>>CC(CF)CCC=O,363 ± 9,9 ± 2
COC(O)CSC>>CO.CSCC=O,193 ± 2,60 ± 2
COC(O)CSC>>CO/C=C/SC.O,279 ± 2,74 ± 2
COC(O)CSC>>COC(CO)SC,330 ± 2,31 ± 2
COC(O)CSC>>COC=O.CSC,339 ± 2,5 ± 2
COC(C)(O)CC(C)=O>>C=C(C)O.COC(C)=O,143 ± 2,45 ± 2
COC(C)(O)CC(C)=O>>CC(C)=O.COC(C)=O,275 ± 2,-1 ± 2
COC(C)(O)CC(C)=O>>C=C(CC(C)=O)OC.O,293 ± 2,87 ± 2
COC(C)(O)CC(C)=O>>C=C(O)CC(C)(O)OC,312 ± 2,44 ± 2
COC(C)(O)CC(C)=O>>COC(C)(O)/C=C(/C)O,325 ± 2,53 ± 2
CC1=NCNS1.C[C@H]1O[C@]1(N)O>>C/C(=N/CNS)O[C@@]1(N)O[C@@H]1C,229 ± 4,24 ± 4
CC1=CCC(=S)PC1>>CC1=CCC(S)=PC1,148 ± 2,-6 ± 2
CC1=CCC(=S)PC1>>C=C1CP[C@]2(S)C[C@H]12,224 ± 3,42 ± 2
C=CC(P)CS.NC12CC1=N2>>C=C[C@H](P)CS[C@H]1CC(N)=N1,16 ± 3,-282 ± 3
C=CC(P)CS.NC12CC1=N2>>C[C@H]([C@@H](P)CS)N1C2=C[C@@]21N,160 ± 3,-43 ± 3
COC1CCO1.NC(=S)/C=C\Cl>>CO[C@]1([C@H](Cl)/C=C(/N)S)CCO1,232 ± 4,-46 ± 4
COC1CCO1.NC(=S)/C=C\Cl>>CO[C@H]1C[C@@H]([C@H](Cl)/C=C(\N)S)O1,315 ± 4,-55 ± 4
COC1CCO1.NC(=S)/C=C\Cl>>CO[C@H]1OC[C@@H]1[C@@H](Cl)/C=C(\N)S,323 ± 4,-48 ± 4
N#CC1([SiH3])CCC(=O)O1>>O=C1CCC(=C=N[SiH3])O1,231 ± 3,55 ± 3
N#CC1([SiH3])CCC(=O)O1>>N#CC1CCC(=O)O[SiH2]1,254 ± 3,-178 ± 3
N#CC1([SiH3])CCC(=O)O1>>N#CC1(CCC=O)O[SiH2]1,270 ± 3,57 ± 3
N#CC1([SiH3])CCC(=O)O1>>N#CC(=[SiH2])CCC(=O)O,303 ± 3,53 ± 3
COC(O)CCN>>CO.NCCC=O,191 ± 2,57 ± 2
COC(O)CCN>>CO/C=C/CN.O,282 ± 2,76 ± 2
COC(O)CCN>>CNCCC(O)O,338 ± 2,-22 ± 2
COC(O)CCN>>CCN.COC=O,359 ± 2,5 ± 2
COC(O)CCN>>COC(CN)CO,455 ± 2,35 ± 2
CC(=O)C(C)(P)CO>>C[C@@]1(CO)P[C@]1(C)O,189 ± 2,37 ± 2
CC(=O)C(C)(P)CO>>C[C@@]1(O)OC[C@]1(C)P,218 ± 2,47 ± 2
CC(=O)C(C)(P)CO>>C=C(O)C(C)(P)CO,281 ± 2,50 ± 2
CC(=O)C(C)(P)CO>>CC(=P)CO.CC=O,292 ± 2,112 ± 2
CC(=O)C(C)(P)CO>>C.CC(=O)C(=P)CO,341 ± 9,70 ± 2
CC(=O)C(C)(P)CO>>C.CC1(P)COC1=O,351 ± 2,33 ± 2
CC(=O)C(C)(P)CO>>C=C(P)CO.CC=O,359 ± 2,122 ± 2
CC(=O)C(C)(P)CO>>C=O.CC(=O)C(C)P,389 ± 2,76 ± 2
COC(O)([SiH3])CNC(C)=O>>COC(CNC(C)=O)[SiH2]O,155 ± 3,-144 ± 3
COC(O)([SiH3])CNC(C)=O>>CO[C@]1([SiH3])CN[C@@](C)(O)O1,168 ± 3,48 ± 3
COC(O)([SiH3])CNC(C)=O>>CC(=O)NCC(=O)[SiH3].CO,189 ± 3,51 ± 3
COC(O)([SiH3])CNC(C)=O>>COC(O)([SiH3])C/N=C(\C)O,195 ± 3,52 ± 3
COC(O)([SiH3])CNC(C)=O>>C=C(O)NCC(O)([SiH3])OC,285 ± 3,104 ± 3
COC(O)([SiH3])CNC(C)=O>>C.COC(O)([SiH3])CN=C=O,368 ± 3,70 ± 3
COC(O)CC(=O)O>>CO.O=CCC(=O)O,196 ± 1,79 ± 1
COC(O)CC(=O)O>>COC1CC(O)(O)O1,238 ± 1,102 ± 1
COC(O)CC(=O)O>>COC1CC(=O)O1.O,259 ± 1,101 ± 1
COC(O)CC(=O)O>>CO/C=C/C(=O)O.O,271 ± 2,66 ± 1
COC(O)CC(=O)O>>COC(O)C=C(O)O,319 ± 1,123 ± 1